[1,4] hydrogen shift: 6 computed examples (electronic energies, gas phase; closed-shell steps only; machine-learned potential)

(barrier, reaction energy; kJ/mol)
C#CSCOCC | C=[C-]/[S+]=C\OCC | 274 ± 2 | 147 ± 2
O=C=C(Cl)C1=C(S)CS[NH+]=[BH-]1 | [O+]#CC(Cl)C1=[BH-]NSCC1=S | 88 ± 3 | 83 ± 3
C=NC1(BC)CC=CC1 | C=[BH-]C1([NH+]=C)CC=CC1 | 177 ± 3 | 146 ± 3
COC(C)=C=NF | C=[O+][C-](C)/C=N\F | 175 ± 2 | 94 ± 9
C/[O+]=C(/C)CO | C=C(C[OH2+])OC | 160 ± 1 | 71 ± 1
CCCCC(N)=C=CNN | CCCC/C(N)=C/[CH-][NH+]=N | 124 ± 3 | -31 ± 3